Computed reactions and their energies (electronic energies, gas phase; closed-shell steps only; from a machine-learned potential, ±0.02 eV)

From C=C1COCC=C1N
- CC1=C(N)C=COC1: ΔE -0.18 eV
- NC1=C2COCC1C2: ΔE +2.11 eV